[R]CO[N+](=O)[O-] with silane: calculated barriers for 5 substituents R (electronic energies, gas phase; reactants and products apart; closed-shell steps only; lowest routes found; from a machine-learned potential, ±2 kJ/mol)

R = trifluoromethoxy: O=[N+]([O-])OCOC(F)(F)F.[SiH4] → FC(F)(F)OCO[SiH3].O=[NH+][O-]

barrier, reaction energy (kJ/mol)
R = propynyl, 191, -219
R = H, 191, -213
R = methyl, 192, -214
R = trifluoromethoxy, 194, -239
R = hydroxy, 202, -219